[R]c1ccccc1 with vinyl alcohol (addition): computed barriers for 5 substituents R (electronic energies, gas phase; relative to separate molecules; lowest routes found; from a machine-learned potential)

R = ethynyl: C#Cc1ccccc1.C=CO → C#CC1=CC(CC=O)CC=C1

| R | barrier (kJ/mol) | reaction energy (kJ/mol) |
|---|---|---|
| carboxymethyl | 195 ± 2 | 8 ± 2 |
| acetamido | 187 ± 4 | 11 ± 4 |
| hydroxy | 185 ± 2 | 12 ± 2 |
| ethynyl | 194 ± 2 | 13 ± 2 |
| fluoro | 191 ± 3 | 11 ± 3 |